Calculated reactions (gas phase, no zero-point energy; reactants and products apart; closed-shell steps only; from a machine-learned potential)

S=C=C(C1=[N:2]OCC1)[OH:1]>>[S+]#C/C(=C1\CCO[NH:2]1)[O-:1]
broken O1-H3; formed N2-H3
Ea = 31 ± 1 kcal/mol; energy change +27 ± 1 kcal/mol

S=[C:2]=C(C1=NOCC1)[OH:1]>>S=[CH:2]C(C1=NOCC1)=[O:1]
broken O1-H3; formed C2-H3
Ea = 58 ± 2 kcal/mol; energy change -10 ± 1 kcal/mol

OC(=C=S)C1=N[O:1]C[CH2:2]1>>OC(=C=S)C1=[CH:2]C[OH+:1][N-]1
broken C2-H3; formed O1-H3
Ea = 77 ± 1 kcal/mol; energy change +62 ± 1 kcal/mol

OC(=C=S)C1=N[O:1][CH2:2][CH2:3]1>>OC(=C=S)/C(N=[O:1])=[CH:3]/[CH3:2]
broken O1-C2, C3-H4; formed C2-H4
Ea = 84 ± 1 kcal/mol; energy change +24 ± 1 kcal/mol

OC(=C=S)[C:1]1=N[O:2][CH2:3][CH2:4]1>>OC(=C=S)[CH:1](N=[O:2])[CH:4]=[CH2:3]
broken O2-C3, C4-H5; formed C1-H5
Ea = 87 ± 1 kcal/mol; energy change +36 ± 1 kcal/mol

---

N[C@H]1[C@@H:1](N)[C@H:2]1[SH:3]>>NC([CH2:1]N)[CH:2]=[S:3]
broken C1-C2, S3-H4; formed C1-H4
Ea = 71 ± 1 kcal/mol; energy change -9 ± 1 kcal/mol

---

CNC(C=[CH2:1])=[CH2:2].C[C:3](Cl)=[C:4]1CC1>>CNC1=C[CH2:1][C:3](C)(Cl)[C:4]2(CC2)[CH2:2]1
formed C1-C3, C2-C4
Ea = 25 ± 1 kcal/mol; energy change -56 ± 1 kcal/mol

C=C(NC)[CH:2]=[CH2:1].C[C:3](Cl)=C1C[CH2:4]1>>C=C(NC)[C@@H:2]([CH3:1])[C@:3](C)(Cl)C1=[CH:4]C1
broken C4-H5; formed C1-H5, C2-C3
Ea = 47 ± 1 kcal/mol; energy change -9 ± 1 kcal/mol

---

CC(=[CH2:1])[NH:2][SiH3:3]>>CC([CH2:1][SiH3:3])=[NH:2]
broken N2-Si3; formed C1-Si3
Ea = 37 ± 1 kcal/mol; energy change +9 ± 1 kcal/mol

CC(=[CH2:1])[NH:2][SiH3]>>CC([CH3:1])=[N:2][SiH3]
broken N2-H3; formed C1-H3
Ea = 65 ± 1 kcal/mol; energy change +1 ± 1 kcal/mol

C(=[CH2:1])([CH3:2])[NH:3][SiH3:4]>>C([CH2:1][SiH3:4])(=[CH2:2])[NH2:3]
broken C2-H5, N3-Si4; formed C1-Si4, N3-H5
Ea = 80 ± 1 kcal/mol; energy change +14 ± 1 kcal/mol

C=C(C)[NH:1][SiH3:2]>>C=C(C)[N:1]=[SiH2:2].[H:3][H:4]
broken N1-H3, Si2-H4; formed H3-H4
Ea = 84 ± 1 kcal/mol; energy change +56 ± 1 kcal/mol